[1,5] hydrogen shift, calculated reaction energy and barrier (electronic energies, gas phase; closed-shell steps only; ±0.6 kcal/mol)

(reaction energy, barrier; kcal/mol)
C/C=C(/C)OC(=C=N)C=O → C/C=C(/C)O/C(C#N)=C/O: -19, 26
C=C(C)/C(CBr)=C(/C)NCC → CC/N=C(\C)C(CBr)=C(C)C: 0, 27
C=C/C(C)=C(\S)C(C)N → C/C=C(/C)C(=S)C(C)N: 0, 28
C=C=C1CS/C1=C/C → C=CC1=C(C=C)SC1: -16, 32
C#C/C(O)=N\NC → C=C=C(O)/N=N/C: 2, 38
CC(C)=C1CCOC1=O → C=C(C)C1=C(O)OCC1: 22, 41
C#C/C(=C\CC)CN → C=C=C(/C=C/C)CN: -1, 49
CP/C(C)=C/C#CCF → C=C(C=C=CCF)PC: 0, 50
C#C/C(=C\CC)N(C)O → C=C=C(/C=C\C)N(C)O: 1, 50
C=C=C(C(C)C)C(C)NC → C#C[C-](C(C)C)C(C)[NH2+]C: 50, 53
C=CC(F)(C#CC)NC → C=CC(F)(C#C[CH2-])[NH2+]C: 53, 62
FC(=S)C1=NCCCC1 → F/C(S)=C1/CCCC=N1: 5, 68
CCC1CC(C)=NC1=S → CCC1C=C(C)N=C1S: 4, 75
CCC(=C=C=O)C1CC1 → C/C=C(\C#CO)C1CC1: 18, 78
CC1=CC(=O)NCC1 → CC1=CCNC(O)=C1: 22, 101